Isomers by computed energy, kcal/mol (gas phase, electronic energies; best shapes found; machine-learned potential, ±0.6 kcal/mol)

| isomer | energy |
|---|---|
| CC1=C(N)C2=NCSC21 | 0.0 |
| C=C(C=S)C(N)=C=NC | 16.0 |
| C=[N+]=C=C(N)/C(C)=C/[S-] | 22.9 |
| C=NC1=C(N)C1(C)C=S | 33.1 |
| C=NC(=C=[NH2+])/C(C)=C/[S-] | 33.5 |
| C/N=C1\C(=N)C1(C)C=S | 36.3 |
| C=[N+]1SCC2(C)C(=N)[C-]12 | 60.3 |

| isomer | energy |
|---|---|
| C/C=C(\Br)C(=O)CC | 0.0 |
| CCC1(Br)CCC1=O | 3.8 |
| C/C=C(O)/C(Br)=C/C | 10.2 |
| C=C/C(Br)=C(\O)CC | 11.9 |
| CCC1=C(Br)C(C)O1 | 25.3 |

| isomer | energy |
|---|---|
| CC(C)(O)[C@@](C)(O)[C@@H]1C[OH+]1 | 0.0 |
| CC(C)(O)[C@@](C)([OH2+])[C@@H]1CO1 | 0.6 |
| CC(C)([OH2+])[C@@](C)(O)[C@@H]1CO1 | 0.9 |

| isomer | energy |
|---|---|
| CCNC(N)COC=O | 0.0 |
| C/C=N/C(N)COCO | 17.1 |
| C/C=N\C(N)COCO | 20.5 |
| CCN1OCOCC1N | 42.2 |
| C=C(N)N(CC)OCO | 51.2 |
| CCNOCOCC=N | 60.1 |
| CC[NH+]1O[CH-]OCC1N | 111.7 |